Ring closure (ring of 6): 5 computed examples (electronic energies, gas phase)

(barrier, reaction energy; kcal/mol)
C=C(S)/C(Cl)=C(N)\C=N\C>>CN1C=C(N)C(Cl)=C(S)C1  25.3 ± 0.7  -5.0 ± 0.7
O=CC#CC=C1CC1>>C1=C=CC2(CC2)OC=1  51.4 ± 0.4  +41.7 ± 0.3
C=CC1=C[CH+]C(C)=CC1CO>>CC1=CC2C[OH+]CC=C2C=C1  12.8 ± 0.5  +10.1 ± 0.5
C#C/C(C)=C(/C)C(=O)F>>CC1=C=COC(F)=C1C  35.7 ± 0.7  +31.8 ± 0.7
C#C/C=C(/C)C=O>>CC1=COC=C=C1  34.3 ± 0.3  +22.1 ± 0.3